Calculated reaction energies (gas phase, no zero-point energy; reactants and products apart; closed-shell steps only)

Start: C/N=C1\C=C(C)C1C

| product | reaction energy (kcal/mol) | kind |
|---|---|---|
| C/C=C(\C)C=C=NC | +2.5 ± 0.6 | ring opening |
| C/C=C(/C)C=C=NC | +2.0 ± 0.6 | ring opening |
| C=N[C]C(C)C(=C)C | +27.5 ± 0.6 |  |
| CNC1=CC(C)=C1C | +35.3 ± 0.6 | [1,5] hydrogen shift |
| C=NC1=C[C@@H](C)[C@@H]1C | +5.6 ± 0.6 | [1,5] hydrogen shift |

Start: CC1=C2SNC2=CO1.O/N=C1\CCO1

| product | reaction energy (kcal/mol) | kind |
|---|---|---|
| CC1=C2SN[C@@]2([C@]2(N=O)CCO2)CO1 | +1.8 ± 1.0 | addition |
| CC1=C2S3=N[C@@]23[C@H](N(O)[C@H]2CCO2)O1 | -2.8 ± 1.0 |  |
| CC1(C2CO/C2=N/O)OCC23N[S+]2[C-]13 | -15.8 ± 1.0 |  |
| CC1=C2SN[C@@H]2[C@@H](N(O)C2=CCO2)O1 | +4.3 ± 1.0 | addition |
| CC1OC(C2C/C(=N\O)O2)C23N[S+]2[C-]13 | -17.1 ± 1.0 |  |

Start: CN/C=C(\O)SC

| product | reaction energy (kcal/mol) | kind |
|---|---|---|
| CNC=C=O.CS | +25.9 ± 0.5 | loss of methanethiol |
| C=[NH+][CH-]C(O)SC | +30.4 ± 0.5 | [1,4] hydrogen shift |

Start: C=C(O)C(C)(C)CO

| product | reaction energy (kcal/mol) | kind |
|---|---|---|
| C=O.CC(C)=C(C)O | +20.3 ± 0.3 | loss of formaldehyde |
| CC(=O)C(C)(C)CO | -12.5 ± 0.3 | [1,3] hydrogen shift |
| C#CC(C)(C)CO.O | +29.4 ± 0.3 | loss of water |
| CC1(C)COCC1O | -2.9 ± 0.3 |  |
| C=C=O.CC(C)CO | +18.4 ± 0.3 | loss of ketene |

Start: CC1OC1(C)C

| product | reaction energy (kcal/mol) | kind |
|---|---|---|
| CC(=O)C(C)C | -21.3 ± 0.2 |  |
| C=C(C)C(C)O | -6.8 ± 0.2 |  |
| C=CC(C)(C)O | -6.9 ± 0.2 |  |

Start: C[C@@H]1[C@@H](S)C[C@@]1(C)F

| product | reaction energy (kcal/mol) | kind |
|---|---|---|
| C=C1C[C@H](S)[C@H]1C.F | +20.3 ± 0.6 | loss of hydrogen fluoride |
| CC1=C(C)C(S)C1.F | +17.1 ± 0.6 | loss of hydrogen fluoride |
| CC1=C[C@H](S)[C@H]1C.F | +20.0 ± 0.6 | loss of hydrogen fluoride |
| CCC(C)(F)CC=S | -1.7 ± 0.6 |  |
| CC(C=S)C(C)(C)F | -2.2 ± 0.6 |  |
| C[C@@H]1SCC[C@@]1(C)F | -18.9 ± 0.6 |  |

Start: COC1(CCF)CC1

| product | reaction energy (kcal/mol) | kind |
|---|---|---|
| C=CC1(OC)CC1.F | +12.4 ± 0.6 | loss of hydrogen fluoride |
| C=CC(CCF)OC | -5.5 ± 0.6 |  |
| CC/C(=C/CF)OC | -7.9 ± 0.6 |  |
| CO.FCC=C1CC1 | +28.4 ± 0.6 | loss of methanol |
| C=C(CCF)COC | -4.6 ± 0.6 |  |
| C=[O+][C-](CC)CCF | +38.5 ± 0.6 |  |

Start: C=C(CC)N(O)S

| product | reaction energy (kcal/mol) | kind |
|---|---|---|
| CC/C(C)=[N+](/[O-])S | -3.9 ± 0.5 | [1,4] hydrogen shift |
| C=C(CC)N=S.O | -13.6 ± 2.1 | loss of water |
| CCC1(C)SN1O | -6.4 ± 0.5 |  |
| CCC1(C)ON1S | +0.1 ± 0.5 |  |